Computed activation energies (electronic energies, gas phase; relative to separate molecules; closed-shell steps only; machine-learned potential, ±0.5 kcal/mol)

reaction, barrier (kcal/mol)
CC(C)(O)C=C1CC1 >> C=C(C)C=C1CC1.O  67
CC(C)(O)C=C1CC1 >> CC1(C)OC1C1CC1  69
CC(C)(O)C=C1CC1 >> CC(C)=CC1=CC1.O  72
CC(C)(O)C=C1CC1 >> C=C1CC1.CC(C)=O  83
CC(C)(O)C=C1CC1 >> C.CC(=O)C=C1CC1  87
CC(C)(O)C=C1CC1 >> CC=C=CC(C)(C)O  103
Br.NC(=O)CC(=O)F >> F.NC(=O)CC#[O+].[Br-]  23
Br.NC(=O)CC(=O)F >> NC(=O)CC(O)(F)Br  36